Calculated barriers (gas phase, electronic energies; relative to separate molecules; closed-shell steps only; machine-learned potential)

{"reactant": "C=P.FC(F)(F)OC1CN1", "reactions_kj_mol": [{"product": "CPN1CC1OC(F)(F)F", "barrier": 127, "error": 3, "type": "addition"}, {"product": "CPC1(OC(F)(F)F)CN1", "barrier": 302, "error": 3, "type": "addition"}]}

* * *

{"reactant": "C/C=C1/CCC1(F)CC", "reactions_kj_mol": [{"product": "C/C=C1/CC/C1=C/C.F", "barrier": 256, "error": 3, "type": "loss of hydrogen fluoride"}, {"product": "CCC1=C(C(C)F)CC1", "barrier": 264, "error": 3, "type": "[1,3] shift of a group"}, {"product": "C=C.CCC1=C(F)CC1", "barrier": 275, "error": 3, "type": "loss of ethylene"}, {"product": "CC[C@@]12C[C@@H]1[C@]2(F)CC", "barrier": 378, "error": 3}]}

* * *

{"reactant": "CCC(=C(C)C)C(N)COC", "reactions_kj_mol": [{"product": "CCC=C(C)C.COCC=N", "barrier": 365, "error": 9}]}

* * *

{"reactant": "CC[C@@H]1NC[C@](C)(F)[C@@H](C)S1", "reactions_kj_mol": [{"product": "CC/C=N/C[C@](C)(F)[C@@H](C)S", "barrier": 193, "error": 3}, {"product": "CC[C@@H]1NC=C(C)[C@@H](C)S1.F", "barrier": 261, "error": 3, "type": "loss of hydrogen fluoride"}, {"product": "C=C[C@@](C)(F)CN[C@H](S)CC", "barrier": 322, "error": 9}]}

* * *

{"reactant": "CCC[C@@](N)(F)[C@@H](C=N)CC", "reactions_kj_mol": [{"product": "CCCC(=N)C(C=N)CC.F", "barrier": 171, "error": 3, "type": "loss of hydrogen fluoride"}]}

* * *

{"reactant": "C=COC.CC(C)C1CN1", "reactions_kj_mol": [{"product": "COCCN1CC1C(C)C", "barrier": 385, "error": 4, "type": "addition"}, {"product": "C=C[C@@H]1N[C@H]1C(C)C.CO", "barrier": 399, "error": 3}]}

* * *

{"reactant": "C=C(C#CF)C(O)Cl", "reactions_kj_mol": [{"product": "C=C(C#CF)C=O.Cl", "barrier": 137, "error": 2, "type": "loss of hydrogen chloride"}, {"product": "C=C(C=O)/C=C(/F)Cl", "barrier": 172, "error": 2}, {"product": "C=C=C=CF.O=CCl", "barrier": 191, "error": 2}, {"product": "CC(Cl)(C#CF)C=O", "barrier": 249, "error": 3}, {"product": "C=C1/C(=C\\F)C1(O)Cl", "barrier": 260, "error": 2}, {"product": "C=C1/C(=C(/O)F)C1Cl", "barrier": 278, "error": 2}, {"product": "CC1=C=C(F)OC1Cl", "barrier": 369, "error": 2}]}

* * *

{"reactant": "C=C(CF)/N=C(/C)OCC", "reactions_kj_mol": [{"product": "CCC/C(CF)=N\\C(C)=O", "barrier": 213, "error": 3, "type": "[1,5] shift of a group"}, {"product": "C=C.C=C(CF)NC(C)=O", "barrier": 233, "error": 3, "type": "loss of ethylene"}, {"product": "C=C(CF)NC(=C)OCC", "barrier": 262, "error": 3, "type": "[1,3] hydrogen shift"}, {"product": "C=C=NC(=C)CF.CCO", "barrier": 310, "error": 3, "type": "loss of ethanol"}, {"product": "C=C(CF)/N=C/C.CC=O", "barrier": 331, "error": 3, "type": "loss of acetaldehyde"}]}